Calculated reactions (gas phase, electronic energies; closed-shell steps only; ±0.7 kcal/mol)

{
 "reactant": "O=N[C@]1(F)CO[C@@H]1O",
 "reactions_kcal_mol": [
  {
   "product": "[O-][N+]1=C(F)COC1O",
   "barrier": 37.8,
   "type": "[1,2] shift of a group"
  },
  {
   "product": "O=COC/C(F)=[NH+]/[O-]",
   "barrier": 38.6
  },
  {
   "product": "O=COC/C(F)=N/O",
   "barrier": 38.7
  },
  {
   "product": "O=CC(F)(CO)N=O",
   "barrier": 45.0
  },
  {
   "product": "C=O.O=N/C(F)=C\\O",
   "barrier": 60.8,
   "type": "retro-[2+2] cycloaddition"
  }
 ]
}

* * *

{
 "reactant": "CC(=O)[O+]=C=NC(C)(C)C",
 "reactions_kcal_mol": [
  {
   "product": "C=C(O)[O+]=C=NC(C)(C)C",
   "barrier": 87.4,
   "type": "[1,3] hydrogen shift"
  }
 ]
}

* * *

{
 "reactant": "CCC/C(C)=C(/C=O)C(C)F",
 "reactions_kcal_mol": [
  {
   "product": "C=C(CCC)/C(=C\\O)C(C)F",
   "barrier": 31.2,
   "type": "[1,5] hydrogen shift"
  },
  {
   "product": "C/C=C(C=O)/C(C)=C\\CC.F",
   "barrier": 58.0,
   "type": "loss of hydrogen fluoride"
  },
  {
   "product": "C=C.C=C(C)[C@H](C=O)[C@@H](C)F",
   "barrier": 61.2,
   "type": "loss of ethylene"
  },
  {
   "product": "C=C(CCC)[C@H](C=O)[C@H](C)F",
   "barrier": 76.6
  },
  {
   "product": "C[C@H](F)[C@H](C=O)C1(C)CCC1",
   "barrier": 91.6
  }
 ]
}